Calculated reactions (gas phase, no zero-point energy; machine-learned potential, ±0.6 kcal/mol)

reaction, barrier (kcal/mol)
CC1(Br)N=CCCN1>>CC1=[NH+]CCC=N1.[Br-],13.9
CC1(Br)N=CCCN1>>CC1=NC(Br)CCN1,15.4
CC1(Br)N=CCCN1>>Br.CC1=NC=CCN1,60.9
CC1(Br)N=CCCN1>>C=C1NCCC(Br)N1,69.7
CC1(Br)N=CCCN1>>C=CNC(C)(Br)N=C,77.1
BCN1OC2=CCC1CC2>>BCN1[C@H]2CCC(=O)[C@@H]1C2,0.9
CC1=CC(O)(O)N(C)B1>>CC1=CC(=O)N(C)B1.O,40.1
CC1=CC(O)(O)N(C)B1>>CNB/C(C)=C\C(=O)O,47.3
CC1=CC(O)(O)N(C)B1>>C=C(C)BN(C)C(=O)O,65.0